Calculated reaction path (gas phase, no zero-point energy; from a machine-learned potential, ±0.6 kcal/mol)

C1NC2CONN=C12 → C=O.N=NC1=CNC1 (retro-[4+2] cycloaddition)

Reactant (Å):
C -0.084 1.845 -0.591
N 0.224 1.536 0.858
C -0.418 0.186 0.739
C 0.356 -1.103 0.917
O -0.347 -2.063 0.122
N -0.313 -1.779 -1.289
N -0.199 -0.448 -1.654
C -0.459 0.397 -0.744
H 0.755 2.190 -1.193
H -0.909 2.550 -0.660
H 1.227 1.426 0.967
H -1.367 0.146 1.267
H 0.343 -1.511 1.923
H 1.391 -0.985 0.574
H 0.528 -2.230 -1.635

Transition state (Å), 27 kcal/mol above it:
C 0.330 -1.752 0.069
N -1.061 -1.391 -0.362
C -0.890 -0.076 0.209
C -0.170 1.208 -0.948
O 0.264 2.197 -0.259
N 0.780 1.490 1.605
N 1.279 0.316 1.353
C 0.337 -0.440 0.805
H 1.057 -1.819 -0.740
H 0.361 -2.650 0.681
H -1.225 -1.420 -1.360
H -1.701 0.522 0.597
H -1.129 1.358 -1.456
H 0.545 0.602 -1.524
H 1.571 2.133 1.695

Product (Å), at 0 kcal/mol:
C 0.232 -2.088 -0.076
N -1.227 -1.897 -0.357
C -1.130 -0.602 0.188
C 0.310 2.504 -0.972
O 0.839 3.499 -1.398
N 0.718 1.101 1.692
N 1.078 -0.066 1.376
C 0.170 -0.726 0.569
H 0.837 -2.156 -0.978
H 0.421 -2.933 0.583
H -1.551 -1.998 -1.309
H -1.926 0.117 0.294
H -0.651 2.539 -0.438
H 0.761 1.508 -1.094
H 1.465 1.478 2.282

Changing bonds at start, saddle and product (Å; atoms numbered as listed): C3–C4 1.51, 1.87, 3.62; O5–N6 1.44, 2.06, 3.91